Isomers, calculated energies in kcal/mol (gas phase, electronic energies; best shapes found; machine-learned potential, ±0.5 kcal/mol)

CSCC[SiH2]O < CSCC(O)[SiH3] < COC([SiH3])CS
0.0, 45.6, 56.7

---

N[SiH2]C1=CNC1 < CNCC1=N[SiH2]1 < C1NCC12N[SiH2]2 < [SiH2-][NH+]=C1CNC1
0.0, 21.8, 31.1, 43.9

---

O=CC1=CCN1C=O < C1=CC/N=C\OOC=1 < C#C[C@@H]1OO[C@@H]1N=C
0.0, 87.9, 97.8

---

CC1(Br)CN=C1F < C=N/C(F)=C(\C)Br < CC1(CBr)N=C1F < CC1=C(F)N(Br)C1
0.0, 0.3, 18.9, 29.5

---

C[C@@H](N)/C=C(\S)[Si@H](N)O < C[C@@H](N)CC(=S)[Si@H](N)O < CC(N)C/C(S)=[Si](/N)O
0.0, 0.7, 24.3

---

COCC#CCN < COC/C=C1\CN1 < COC=C=[C-]C[NH3+]
0.0, 6.8, 58.3